Calculated barriers (electronic energies, gas phase; closed-shell steps only; ±0.6 kcal/mol)

{"reactant": "CS[C@H]1NC[C@@]1(C)F", "reactions_kcal_mol": [{"product": "CC1(F)C=NC1.CS", "barrier": 58.1, "type": "loss of methanethiol"}, {"product": "C=C1CNC1SC.F", "barrier": 66.0, "type": "loss of hydrogen fluoride"}, {"product": "CSC1NC=C1C.F", "barrier": 70.9, "type": "loss of hydrogen fluoride"}, {"product": "CNCC(C)(F)C=S", "barrier": 71.4}]}